Computed reactions, easiest found (electronic energies, gas phase; products apart, ions in contact; machine-learned potential)

{
  "reactant": "CCC(C)(Cl)N(O)CNP",
  "reactions_kj_mol": [
    {
      "product": "CC/C(C)=[N+](/O)CNP.[Cl-]",
      "barrier": 36,
      "reaction_energy": 16,
      "error": 3,
      "type": "dissociation"
    },
    {
      "product": "C=C(CC)N(O)CNP.Cl",
      "barrier": 114,
      "reaction_energy": 87,
      "error": 3,
      "type": "loss of hydrogen chloride"
    },
    {
      "product": "CCC(C)(Cl)NC[NH+]=P.[OH-]",
      "barrier": 263,
      "reaction_energy": 149,
      "error": 9,
      "type": "loss of hydroxide"
    },
    {
      "product": "CCC(C)(Cl)/N=C\\NP.O",
      "barrier": 277,
      "reaction_energy": -105,
      "error": 3,
      "type": "loss of water"
    }
  ]
}